Computed reactions and their energies (gas phase, electronic energies; products apart; machine-learned potential, ±2 kJ/mol)

From CCC(C)OC(=O)Cl

| product | reaction energy (kJ/mol) | kind |
|---|---|---|
| C=CCC.O=C(O)Cl | +89 |  |
| C/C=C\C.O=C(O)Cl | +83 |  |
| C/C=C/C.O=C(O)Cl | +78 |  |
| C[C@@H]1CC[C@](O)(Cl)O1 | +15 |  |
| CC=O.CCC(=O)Cl | +76 | loss of acetaldehyde |